Isomers, calculated energies in kcal/mol (gas phase, no zero-point energy; best shapes found; machine-learned potential, ±0.8 kcal/mol)

| isomer | energy |
|---|---|
| O=C1C[C@@H]([C@H](O)C2CC2)OB1O | 0.0 |
| O=C(/C=C/C(O)C1CC1)B(O)O | 2.4 |
| O=C1B(O)O[C@@H]1C[C@@H](O)C1CC1 | 19.8 |
| OB(O)C(O)=C=CC(O)C1CC1 | 22.6 |